Easiest reactions found, calculated (electronic energies, gas phase; products apart; ±2 kJ/mol)

Reactions of CCO[C@@H]1C[C@@H]([SiH3])O1
  C=COCC.O=C[SiH3]   activation energy 227 kJ/mol   ΔE +69 kJ/mol
  CCOC(O)CC=[SiH2]   activation energy 251 kJ/mol   ΔE +23 kJ/mol
  C=C.O[C@@H]1C[C@@H]([SiH3])O1   activation energy 293 kJ/mol   ΔE +79 kJ/mol
  CCO/C=C\C(O)[SiH3]   activation energy 380 kJ/mol   ΔE -11 kJ/mol